Calculated reactions (gas phase, no zero-point energy; relative to separate molecules; ±0.6 kcal/mol)

reactant: S=[C:2]=[S:1].c1n[cH:4][nH][cH:3]1
product: S=[C:2]1[S:1][C@H:4]2N=C[C@@H:3]1N2
bonds: formed S1-C4, C2-C3
barrier: 32.4 kcal/mol
reaction energy: 21.9 kcal/mol

reactant: S=[C:1]=[S:2].c1n[cH:4][nH][cH:3]1
product: S=[C:1]1[S:2][C@@H:3]2C=N[C@H:4]1N2
bonds: formed C1-C4, S2-C3
barrier: 33.7 kcal/mol
reaction energy: 22.0 kcal/mol

reactant: S=[C:1]=[S:2].c1c[nH:3]cn1
product: S=[C:1]([SH:2])[n:3]1ccnc1
bonds: broken N3-H4; formed C1-N3, S2-H4
barrier: 56.2 kcal/mol
reaction energy: 6.7 kcal/mol

reactant: S=[C:2]=[S:1].c1n[cH:3]c[nH:4]1
product: S=[C:2]([SH:1])[CH:3]1C=[N:4]C=N1
bonds: broken N4-H5; formed S1-H5, C2-C3
barrier: 59.3 kcal/mol
reaction energy: 21.9 kcal/mol